Computed reactions, easiest found (electronic energies, gas phase; products apart; from a machine-learned potential)

product, barrier, reaction energy (kcal/mol)

OC1(Cl)C2CN1C2
Cl.O=C1C2CN1C2	30.3 ± 0.5	4.2 ± 0.5
C=[N+]1CC=C1[O-].Cl	42.5 ± 2.1	-3.8 ± 0.5
O=C(Cl)N1CCC1	51.6 ± 0.5	-54.5 ± 0.5
O=C(Cl)C1CNC1	55.7 ± 0.5	-42.1 ± 0.5